Calculated reactions (electronic energies, gas phase; from a machine-learned potential, ±0.8 kcal/mol)

c1csc(CSCC([NH2:1])=[O:2])c1>>c1csc(CSCC(=[NH:1])[OH:2])c1
broken N1-H3; formed O2-H3
activation energy 49.3 kcal/mol

NC([CH2:1]SCc1cccs1)=[O:2]>>N/C(=[CH:1]\SCc1cccs1)[OH:2]
broken C1-H3; formed O2-H3
activation energy 66.2 kcal/mol

c1c[cH:4][c:3](CSCC([NH2:1])=[O:2])s1>>C1=C[C@@H:4]2[O:2]C(=[NH:1])CSC[C@H:3]2S1
broken N1-H5; formed O2-C4, C3-H5
activation energy 72.6 kcal/mol

O=C(CSC[c:2]1scc[cH:3]1)[NH2:1]>>O=C1CSC[C@H:2]2SC=C[C@@H:3]2[NH:1]1
broken N1-H4; formed N1-C3, C2-H4
activation energy 80.7 kcal/mol

O=[C:2]([CH2:1]SCc1cccs1)[NH2:3]>>O=[C:2]=[NH:3].c1csc(CS[CH3:1])c1
broken C1-C2, N3-H4; formed C1-H4
activation energy 88.5 kcal/mol